Lowest calculated barriers found (gas phase, electronic energies; reactants and products apart; from a machine-learned potential, ±0.8 kcal/mol)

reaction, barrier, reaction energy (kcal/mol)
C#CCC(CCO)OC(C)=O -> C#C/C=C\CCO.CC(=O)O | 48 | +14
C#CCC(CCO)OC(C)=O -> C#CC/C=C/CO.CC(=O)O | 54 | +17
C#CCC(CCO)OC(C)=O -> C=C=C.CC(=O)O/C=C\CO | 64 | +27
C#CCC(CCO)OC(C)=O -> C#CCC(C=C)OC(C)=O.O | 70 | +14
C#CCC(CCO)OC(C)=O -> C#CCC(CCO)OC(=C)O | 73 | +27
C#CCC(CCO)OC(C)=O -> C[C@H]1OC=C=C[C@H](CCO)O1 | 77 | +32
C#CCC(CCO)OC(C)=O -> C#CCC(C)OC(C)=O.C=O | 95 | +18
CC(=O)OC(C[SiH3])S(C)(=O)=O -> C[C@H]1O[SiH2]C[C@H](S(C)(=O)=O)O1 | 45 | -22
CC(=O)OC(C[SiH3])S(C)(=O)=O -> C=CS(C)(=O)=O.CC(=O)O[SiH3] | 52 | -4
CC(=O)OC(C[SiH3])S(C)(=O)=O -> CC(=O)O.CS(=O)(=O)/C=C/[SiH3] | 52 | +16
CC(=O)OC(C[SiH3])S(C)(=O)=O -> CC(=O)O.CS(=O)(=O)/C=C\[SiH3] | 57 | +16
CC(=O)OC(C[SiH3])S(C)(=O)=O -> C=S1(=O)OC(C)(O)OC1C[SiH3] | 62 | +52
CC(=O)OC(C[SiH3])S(C)(=O)=O -> C=S(=O)(O)C(C[SiH3])OC(C)=O | 65 | +46
CC(=O)OC(C[SiH3])S(C)(=O)=O -> CC1(O)OC(C[SiH3])=S(C)(=O)O1 | 65 | +63
CC(=O)OC(C[SiH3])S(C)(=O)=O -> C=C(O)OC(C[SiH3])S(C)(=O)=O | 78 | +28
C#CC12CN1S2.CO/N=C(\C)F -> CON1SN2CC2=C=CC1(C)F | 30 | -12
C#CC12CN1S2.CO/N=C(\C)F -> C=C(F)N(OC)C(=C)C12CN1S2 | 42 | -22
C#CC12CN1S2.CO/N=C(\C)F -> C=C(F)N(/C=C/C12CN1S2)OC | 43 | -26